Calculated relative energies of isomers, kJ/mol (electronic energies, gas phase; best shapes found; from a machine-learned potential, ±3 kJ/mol)

| isomer | energy |
|---|---|
| C[C@@H]1S[C@@H](C)C[C@@H]1Cl | 0 |
| C[C@@H]1S[C@@H](C)C1CCl | 64 |
| C/C=C(\CCl)C(C)S | 81 |
| C=C[C@@H](CCl)[C@H](C)S | 89 |
| C=C[C@H](CCl)[C@H](C)S | 98 |

| isomer | energy |
|---|---|
| C=CN(CC(C)BN)[SiH2]O | 0 |
| CC(O)CN1CCNB[SiH2]1 | 156 |
| C=CN(CC(C)O)[SiH2]BN | 186 |

| isomer | energy |
|---|---|
| C[C@@H]1C[C@@]2(N)CC[C@@H]1[C@@H](Cl)S2 | 0 |
| C/C=C/[C@@]1(N)CCC[C@@H](Cl)S1 | 62 |
| C/C=C/C(=N)CCCC(S)Cl | 110 |
| C=C/C=C(\N)CCCC(S)Cl | 132 |

| isomer | energy |
|---|---|
| C[C@@H]1N=N[C@@H](F)C[C@@H](F)O1 | 0 |
| C[C@@H]1N=N[C@@H](F)CO[C@H]1F | 34 |
| C[C@@H](C=O)/N=N\[C@@H](F)CF | 75 |
| C[C@@H]1N=N[C@@H](F)C[C@H]1OF | 309 |

| isomer | energy |
|---|---|
| N[SiH2][C@@]1(Cl)C[C@H]1CO | 0 |
| NOC[C@@H]1C[C@H]1[SiH2]Cl | 117 |
| NOC[C@@H]1C[C@@]1([SiH3])Cl | 281 |

| isomer | energy |
|---|---|
| Clc1ccc(CBr)cc1 | 0 |
| ClC1C=CC(=CBr)C=C1 | 115 |
| C=C1C=CC(Cl)(Br)C=C1 | 119 |
| C=C1C=CC(Cl)=CC1Br | 120 |